Calculated relative energies of isomers, kJ/mol (electronic energies, gas phase; best shapes found; from a machine-learned potential)

isomer,energy
CCNC(=O)C(C)(Cl)C#N,0
C/C=C(\NO)C(C)(Cl)C#N,252 ± 3
CC[C@@]1([C@@](C)(Cl)C#N)NO1,259 ± 3

isomer,energy
CC(C)(C)COC1=CCN=C1,0
C=C(CC(C)(C)C)C(=O)C=N,3 ± 3
C=CC1(C=N)CC(C)(C)CO1,23 ± 3
C=C=C(C=N)OCC(C)(C)C,126 ± 3
C=CC1(OCC(C)(C)C)C=N1,170 ± 3
CC1=C(OCC(C)(C)C)C=N1,253 ± 3

isomer,energy
CC(C)[SiH]1OCCO1,0
CO[SiH2]C(C)CC=O,164 ± 2
CC(C)[SiH2]OCC=O,168 ± 2
CC(C)[SiH2]O/C=C/O,205 ± 2

isomer,energy
CSCO[SiH3],0
CCSO[SiH3],18 ± 2
OCSC[SiH3],84 ± 1

isomer,energy
CC1CO[SiH](S(C)=O)O1,0
CC(=O)CO[SiH2]S(C)=O,140 ± 3
C/C(O)=C\O[SiH2]S(C)=O,195 ± 3
CC(=O)CO[SiH-][S+](C)O,213 ± 3
[CH2-][S+](O)[SiH2]OCC(C)=O,236 ± 3
C[S+]1OC(C)(O)CO[SiH-]1,237 ± 3

isomer,energy
C=NCCC(C)=N,0
C=NC/C=C(/C)N,7 ± 2
CC(=N)C1CN1C,51 ± 2